Computed reactions and their energies (electronic energies, gas phase; products apart, ions in contact; closed-shell steps only; from a machine-learned potential)

Reactions of CCC(O)(C#CO)OC
  CCC(O)=C=C=O.CO   ΔE -0.44 ± 0.02 eV  (loss of methanol)
  CCC(=O)C#CO.CO   ΔE 0.33 ± 0.02 eV  (loss of methanol)
  C=O.CCC(O)=C=CO   ΔE 0.17 ± 0.02 eV  (loss of formaldehyde)
  C#CO.CCC(=O)OC   ΔE -0.16 ± 0.02 eV
  CC/C(O)=C(/[C]O)OC   ΔE 0.39 ± 0.02 eV  ([1,2] shift of a group)
  CCC(O)(C=C=O)OC   ΔE -1.46 ± 0.02 eV
  COC1(O)C=C(O)CC1   ΔE -1.88 ± 0.02 eV

---

Reactions of C/C=C(/Br)C(C)O
  Br.CC#CC(C)O   ΔE 1.33 ± 0.02 eV  (loss of hydrogen bromide)
  Br.CC=C=C(C)O   ΔE 1.25 ± 0.02 eV  (loss of hydrogen bromide)
  C=C/C(Br)=C\C.O   ΔE 0.52 ± 0.02 eV  (loss of water)
  CC[C@]1(Br)O[C@H]1C   ΔE 0.32 ± 0.02 eV

---

Reactions of COC(C)=C=C(Br)C(C)O
  Br.C=C(C#CC(C)O)OC   ΔE 1.03 ± 0.03 eV  (loss of hydrogen bromide)
  C=O.CC#C[C@H](Br)[C@@H](C)O   ΔE 0.58 ± 0.03 eV  (loss of formaldehyde)
  CC=O.COC(C)C#CBr   ΔE 1.27 ± 0.03 eV  (loss of acetaldehyde)
  CO/C(C)=C(C)/C(Br)=C/O   ΔE -0.59 ± 0.03 eV  ([1,3] shift of a group)
  CC=O.COC(C)=C=CBr   ΔE 0.75 ± 0.03 eV  (loss of acetaldehyde)
  CO[C@]1(C)C=C(Br)[C@@H](C)O1   ΔE -1.13 ± 0.03 eV
  C.COC(C)=C=C(Br)C=O   ΔE 0.57 ± 0.03 eV  (loss of methane)

---

Reactions of NNC1CCOC(=O)OC1=O
  NNC1=C(O)OC(=O)OCC1   ΔE 0.84 ± 0.03 eV
  C=CC(NN)C(=O)OC(=O)O   ΔE 0.34 ± 0.03 eV
  NNC(CC=O)C(=O)OC=O   ΔE 0.59 ± 0.03 eV
  CCOC(=O)OC(=O)/C=N/N   ΔE 0.06 ± 0.03 eV

---

Reactions of C=C/C(C#CSN)=C/F
  NSC#CC1=CCC1F   ΔE 0.20 ± 0.03 eV  (ring closure (ring of 4))
  C=CC(=C=C=S)C(N)F   ΔE -0.74 ± 0.03 eV  ([1,5] shift of a group)
  F/C=C1\C#CSNCC1   ΔE 0.31 ± 0.03 eV
  C#C.NSC=C=C=CF   ΔE 2.18 ± 0.03 eV  (loss of acetylene)

---

Reactions of COCC/C=C(\C)N
  COCCCC(C)=N   ΔE -0.16 ± 0.02 eV  ([1,3] hydrogen shift)
  C=O.CC/C=C(\C)N   ΔE 0.40 ± 0.02 eV  (loss of formaldehyde)

---

Reactions of CC[C@]1(C)[C@H](C)C[C@H](N)[C@H]1C
  C=C(CC)[C@H](C)[C@@H](N)CCC   ΔE 0.68 ± 0.03 eV

---

Reactions of CC1=N[C@H]2C[C@@H]2CN1
  C=CC/C=N/C(C)=N   ΔE -1.12 ± 0.02 eV
  C=C1NC[C@H]2C[C@@H]2N1   ΔE 0.55 ± 0.02 eV  ([1,3] hydrogen shift)

---

Reactions of C=CC1(C(=C)Br)CCN1
  C=CC(=C)C(=C)Br.C=N   ΔE 0.55 ± 0.03 eV  (retro-[2+2] cycloaddition)
  C=C.C=CC(=N)C(=C)Br   ΔE 0.45 ± 0.03 eV  (retro-[2+2] cycloaddition)

---

Reactions of O=C=C(O)C(=O)Br
  O=C1OC(Br)=C1O   ΔE 0.90 ± 0.02 eV  (ring closure (ring of 4))

---

Reactions of C#C[C@H](CN)[C@H](O)CO
  C=C=CCN.O=CCO   ΔE 0.72 ± 0.03 eV
  C=C=CC(O)CO.C=N   ΔE 1.03 ± 0.03 eV
  C=C1OC[C@@H](O)[C@H]1CN   ΔE -1.19 ± 0.03 eV
  C#C/C(=C/CO)CN.O   ΔE 0.74 ± 0.03 eV  (loss of water)
  C#CC(CN)C(=C)O.O   ΔE 0.50 ± 0.03 eV  (loss of water)
  C#CCC(O)CO.C=N   ΔE 1.04 ± 0.03 eV

---

Reactions of CP(C)C[NH2+]C(C)(C)C
  CC(C)(C)N.[CH2+]P(C)C   ΔE 1.50 ± 0.03 eV  (dissociation)
  CCP(C)[NH2+]C(C)(C)C   ΔE -0.29 ± 0.03 eV
  CC(C)C[NH2+]CP(C)C   ΔE 0.21 ± 0.03 eV
  C.CC(C)=[NH+]CP(C)C   ΔE 0.41 ± 0.03 eV  (loss of methane)